Calculated barriers (electronic energies, gas phase; machine-learned potential, ±0.03 eV)

C=CCN(C=C)C(C)C

| product | barrier (eV) |
|---|---|
| C=C[CH-]/[N+](=C\C)C(C)C | 1.90 |
| C=CCC/C=N\C(C)C | 2.27 |
| [CH-]=C[NH+](CC=C)C(C)C | 3.13 |